Calculated reactions, lowest barriers found (gas phase, electronic energies; products apart; from a machine-learned potential)

Start: C[C@@]1(CBr)C[C@]1(O)C(=O)F
→ Br.C=C(C)CC(=O)C(=O)F: barrier 1.68 ± 0.03 eV   ΔE = 0.37 ± 0.03 eV
→ C/C(=C\Br)C/C(O)=C(\O)F: barrier 1.80 ± 0.03 eV   ΔE = 0.84 ± 0.03 eV
→ C=C(C)C(O)(CBr)C(=O)F: barrier 2.88 ± 0.09 eV   ΔE = -0.10 ± 0.03 eV
→ C=C(CBr)C/C(O)=C(/O)F: barrier 2.95 ± 0.03 eV   ΔE = 0.78 ± 0.03 eV